Computed reactant, transition state and product (gas phase, no zero-point energy; from a machine-learned potential, ±0.016 eV)

C=CC(=O)CCC(=O)O → C=CC1(O)CCC(=O)O1

17
reactant, positions in Å
C -1.60 -2.02 -1.78
C -1.40 -1.43 -0.60
C -0.45 -0.31 -0.46
O 0.16 0.15 -1.42
C -0.27 0.25 0.93
C 0.62 1.48 1.03
C 2.10 1.17 0.93
O 2.84 1.22 1.88
O 2.55 0.82 -0.28
H -1.07 -1.67 -2.65
H -2.29 -2.84 -1.89
H -1.91 -1.77 0.29
H 0.10 -0.56 1.57
H -1.27 0.48 1.31
H 0.47 1.96 1.99
H 0.34 2.19 0.25
H 1.79 0.76 -0.89

17
transition state, 1.95 eV above the reactant
C -0.93 -2.10 -1.80
C -1.01 -1.48 -0.61
C -0.40 -0.18 -0.41
O -0.07 0.48 -1.47
C -0.51 0.44 0.94
C 0.52 1.50 1.24
C 1.91 0.95 0.89
O 2.90 1.34 1.49
O 1.85 0.12 -0.10
H -0.41 -1.62 -2.62
H -1.36 -3.07 -1.95
H -1.48 -1.95 0.24
H -0.47 -0.36 1.68
H -1.54 0.83 0.97
H 0.48 1.81 2.28
H 0.35 2.39 0.63
H 0.85 0.80 -1.18

17
product, -0.06 eV relative to the reactant
C -0.84 -1.93 -1.71
C -0.25 -1.55 -0.59
C 0.13 -0.13 -0.29
O 0.13 0.69 -1.42
C -0.73 0.56 0.77
C 0.26 1.54 1.39
C 1.60 0.85 1.19
O 2.64 1.08 1.71
O 1.45 -0.16 0.28
H -1.07 -1.23 -2.49
H -1.11 -2.97 -1.87
H -0.03 -2.26 0.20
H -1.06 -0.18 1.50
H -1.59 1.02 0.31
H 0.11 1.74 2.44
H 0.29 2.48 0.85
H 0.76 0.32 -2.04

Bond lengths, start to saddle to product (Å; atoms in order): O9–H17 0.97, 1.62, 2.47; C3–O9 3.21, 2.29, 1.44; O4–H17 1.83, 1.02, 0.96